Substituent effects on [R]CSSCCN, computed (gas phase, electronic energies; products apart; closed-shell steps only; lowest routes found)

R = chloro: NCCSSCCl → NCCS.S=CCl

| R | barrier (kcal/mol) | reaction energy (kcal/mol) |
|---|---|---|
| formyl | 54.2 ± 0.6 | +29.2 ± 0.6 |
| methoxy | 67.3 ± 2.1 | +12.9 ± 0.6 |
| 4-fluorophenyl | 70.2 ± 0.9 | +23.2 ± 0.9 |
| chloro | 70.6 ± 0.5 | +26.0 ± 0.5 |
| cyanomethyl | 72.4 ± 0.6 | +31.9 ± 0.6 |
| H | 72.5 ± 0.4 | +32.9 ± 0.4 |
| ethyl | 74.5 ± 0.6 | +27.9 ± 0.6 |